Isomers, calculated energies in kcal/mol (gas phase, no zero-point energy; best shapes found)

| isomer | energy |
|---|---|
| C[C@@H]1CCC(=N)[C@]1(Cl)Br | 0.0 |
| CC[C@@H](C)[C@@](Cl)(Br)C#N | 9.5 ± 0.6 |
| C[C@@H]1[C@@H](C)C(=N)[C@]1(Cl)Br | 18.6 ± 0.6 |
| CC[C@H]1CN[C][C@]1(Cl)Br | 40.3 ± 0.6 |

| isomer | energy |
|---|---|
| CC1(S)CC=C(N=O)S1 | 0.0 |
| CC(=S)C/C=C(\S)N=O | 10.8 ± 0.6 |
| C[C@@]1(S)C[C@@H]2ON=C2S1 | 13.5 ± 0.6 |
| CC12CC/C(=N\[O-])[S+]1S2 | 17.2 ± 0.7 |
| CC12CC/C(=N/[O-])[S+]1S2 | 18.7 ± 2.1 |
| C/C(S)=C\CC(=S)N=O | 20.9 ± 0.6 |
| C=C(S)CCC(=S)N=O | 22.2 ± 0.6 |
| C=C(S)C/C=C(\S)N=O | 22.3 ± 0.6 |

| isomer | energy |
|---|---|
| CCC(=C=S)C(C)OC | 0.0 |
| CCC#CSC(C)OC | 12.2 ± 0.6 |
| CCC#CSCCOC | 16.7 ± 0.6 |
| CC/C=[C-]/[S+]=C(\C)OC | 47.5 ± 0.6 |

| isomer | energy |
|---|---|
| CO/C(Cl)=C(/C)NP=O | 0.0 |
| COC1(Cl)OPN=C1C | 4.1 ± 0.7 |
| C=C(NPOC)C(=O)Cl | 5.4 ± 0.7 |
| C=C1NPOC1(Cl)OC | 13.5 ± 0.7 |
| COC1(Cl)OP=[NH+][C-]1C | 25.8 ± 0.7 |
| C=C(N=P)C(O)(Cl)OC | 43.5 ± 0.7 |

| isomer | energy |
|---|---|
| CSC1CCC[N+]([S-])=C1C | 0.0 |
| CSC1=C(C)N(S)CCC1 | 4.0 ± 0.7 |
| C=CCC(SC)/C(C)=N/S | 13.4 ± 0.7 |
| C=C1C(SC)CCC[NH+]1[S-] | 20.9 ± 0.7 |

| isomer | energy |
|---|---|
| C/C=C/[C@@H](C)[C@]1(C)CS1 | 0.0 |
| CC/C=C(C)/C(C)=C/S | 0.7 ± 0.6 |
| C/C=C/C(C)=C(\C)CS | 0.9 ± 0.6 |
| C=C(CS)/C(C)=C\CC | 4.6 ± 0.6 |